Lowest calculated barriers found (gas phase, electronic energies; reactants and products apart; closed-shell steps only; from a machine-learned potential)

C#CCl.OPC1CC1

| product | barrier (kcal/mol) | reaction energy (kcal/mol) |
|---|---|---|
| C=C(Cl)OPC1CC1 | 49.1 ± 0.6 | -37.0 ± 0.6 |

CN[C@H](N)[C@@H]1CO1

| product | barrier (kcal/mol) | reaction energy (kcal/mol) |
|---|---|---|
| C/N=C/C1CO1.N | 58.0 ± 0.5 | 10.8 ± 0.5 |
| CNC(N)CC=O | 61.5 ± 2.1 | -21.2 ± 0.5 |
| C/N=C\C1CO1.N | 61.6 ± 0.5 | 15.2 ± 0.5 |
| CN/C(N)=C\CO | 65.9 ± 0.5 | -18.5 ± 0.5 |
| C[NH2+]C(N)[C-]1CO1 | 68.0 ± 0.5 | 61.3 ± 0.5 |

N#C/C(Cl)=C(\O)F

| product | barrier (kcal/mol) | reaction energy (kcal/mol) |
|---|---|---|
| N=C=C(Cl)C(=O)F | 40.1 ± 0.5 | 2.0 ± 0.5 |
| F.N#CC(Cl)=C=O | 56.2 ± 0.5 | 15.1 ± 0.5 |
| N#CC(Cl)C(=O)F | 57.9 ± 0.5 | -12.4 ± 0.5 |
| OC(F)=C=C=NCl | 90.1 ± 2.1 | 56.8 ± 0.5 |

C/C=C/[C@]1(C)SC[C@H]1N

| product | barrier (kcal/mol) | reaction energy (kcal/mol) |
|---|---|---|
| C/C=C/C(C)=S.C=CN | 53.3 ± 2.1 | 18.5 ± 0.6 |
| C=C/C=C(\C)C(N)CS | 57.6 ± 2.1 | 3.5 ± 0.6 |

C/N=C/C(C)(Cl)C#CC(C)C

| product | barrier (kcal/mol) | reaction energy (kcal/mol) |
|---|---|---|
| C=C(C#CC(C)C)/C=N/C.Cl | 47.6 ± 0.8 | 13.6 ± 0.8 |
| C/N=C/[C@](C)(Cl)/C=C1/C[C@@H]1C | 101.5 ± 0.8 | 3.5 ± 0.8 |
| C#CC(C)C.C=C(Cl)/C=N/C | 108.2 ± 0.8 | 26.1 ± 0.8 |

CNC(C)C(F)=C=C(C)Br

| product | barrier (kcal/mol) | reaction energy (kcal/mol) |
|---|---|---|
| C/C(Br)=C/[C@]1(F)[C@H](C)N1C | 49.1 ± 2.1 | -6.6 ± 0.7 |
| Br.C=C=C=C(F)C(C)NC | 50.7 ± 2.1 | 29.2 ± 0.8 |
| C/C=N/C.CC(Br)C#CF | 60.1 ± 0.7 | 35.6 ± 0.7 |
| C=CNC.CC(Br)C#CF | 65.8 ± 0.7 | 40.1 ± 0.7 |
| C=CC(F)=C=C(C)Br.CN | 73.4 ± 0.7 | 19.1 ± 0.7 |

O=NO.S=C1NCCS1

| product | barrier (kcal/mol) | reaction energy (kcal/mol) |
|---|---|---|
| O.O=NN1CCSC1=S | 20.8 ± 0.7 | -4.1 ± 0.6 |
| O=NOC1(S)NCCS1 | 22.1 ± 0.6 | 8.6 ± 0.6 |
| ONOSC1=NCCS1 | 38.9 ± 0.6 | 21.9 ± 0.6 |
| O=NSCCNC(O)=S | 40.5 ± 0.6 | -18.3 ± 0.6 |
| O=NC1(SO)NCCS1 | 47.5 ± 2.2 | 7.5 ± 0.6 |

CO[C@H]1C=CS[C@H]1C

| product | barrier (kcal/mol) | reaction energy (kcal/mol) |
|---|---|---|
| C=O.CC1C=CCS1 | 49.5 ± 0.6 | 10.4 ± 0.6 |
| CC/C(=C\C=S)OC | 65.9 ± 0.6 | 5.0 ± 0.6 |
| C=CC(/C=C\S)OC | 66.8 ± 2.1 | 21.1 ± 0.6 |
| C=CC(CC=S)OC | 69.1 ± 2.1 | 20.2 ± 0.6 |
| C/C=C(/CC=S)OC | 76.0 ± 0.6 | 16.3 ± 0.6 |

CCC(C)(F)NC(=N)NC

| product | barrier (kcal/mol) | reaction energy (kcal/mol) |
|---|---|---|
| CC/C(C)=N\C(=N)NC.F | 38.2 ± 0.7 | 13.6 ± 0.7 |
| CCC(C)(F)/N=C(\[NH-])[NH2+]C | 45.9 ± 0.7 | 29.8 ± 0.7 |
| CCC(C)(F)[NH2+]C(=N)[N-]C | 51.2 ± 0.7 | 32.3 ± 0.7 |
| C=C(F)CC.CNC(=N)N | 65.4 ± 0.7 | 24.1 ± 0.7 |
| CCC(C)(F)NC#N.CN | 67.3 ± 0.7 | 21.6 ± 0.7 |
| CN[C@]1(N)CC[C@@](C)(F)N1 | 76.5 ± 0.7 | -0.1 ± 0.7 |

O=C1OC[C@H]2C[C@@]2(S)O1

| product | barrier (kcal/mol) | reaction energy (kcal/mol) |
|---|---|---|
| O=C(O)OCC1CC1=S | 41.3 ± 0.6 | 7.3 ± 0.6 |
| CC1COC(=O)OC1=S | 63.6 ± 0.6 | -18.4 ± 0.6 |
| O=C1OCCCC(=S)O1 | 64.6 ± 0.6 | -14.3 ± 0.6 |
| O=C(O)OCC1C=C1S | 69.4 ± 0.6 | 20.8 ± 0.6 |

CN1CC1[SiH3].OC1=C2NC12Cl

| product | barrier (kcal/mol) | reaction energy (kcal/mol) |
|---|---|---|
| CN1CC1[SiH3].O=C1[C@H]2N[C@@]12Cl | -3.4 ± 0.8 | -22.5 ± 0.8 |

C=NC(=S)C#N

| product | barrier (kcal/mol) | reaction energy (kcal/mol) |
|---|---|---|
| N#CC1=NCS1 | 21.5 ± 0.4 | -1.4 ± 0.4 |
| C#N.N=C=C=S | 65.4 ± 0.4 | 41.4 ± 2.0 |
| N#CCN=C=S | 65.5 ± 0.4 | -19.2 ± 0.4 |
| [S-]C1=NC[N+]#C1 | 71.7 ± 2.1 | 58.0 ± 2.1 |
| N=C1C=NC1=S | 96.4 ± 0.5 | 19.4 ± 0.4 |